Easiest reactions found, calculated (electronic energies, gas phase; reactants and products apart; closed-shell steps only)

Reactions of CC#N.Nc1ccccc1

| product | barrier (kcal/mol) | reaction energy (kcal/mol) | kind |
|---|---|---|---|
| CC(=N)C1C=CC=CC1=N | 39.9 ± 0.7 | +22.6 ± 0.7 | addition |
| CC1=N[C@H]2C=C[C@]1(N)C=C2 | 50.8 ± 0.7 | +30.3 ± 0.7 | [4+2] cycloaddition |
| CC(=N)Nc1ccccc1 | 57.2 ± 0.7 | -9.1 ± 0.7 | addition |
| C=C=NC1(N)C=CC=CC1 | 60.9 ± 0.7 | +43.7 ± 0.7 | addition |
| C=C=NC1CC=CC=C1N | 65.7 ± 0.7 | +40.1 ± 0.7 | addition |
| C=C=NC1C=CC(N)=CC1 | 67.3 ± 0.7 | +43.1 ± 0.7 | addition |
| N#CCC1C=CCC=C1N | 73.2 ± 0.7 | +12.0 ± 0.7 | addition |

Reactions of C=C1N=C(O)C1(O)Br

| product | barrier (kcal/mol) | reaction energy (kcal/mol) | kind |
|---|---|---|---|
| Br.C=C1N=C(O)C1=O | 36.3 ± 0.6 | +7.9 ± 0.6 | loss of hydrogen bromide |
| C=C1NC(=O)C1(O)Br | 50.5 ± 0.6 | -16.8 ± 0.6 | [1,3] hydrogen shift |
| CC1(Br)N=C(O)C1=O | 53.7 ± 0.6 | -14.8 ± 0.6 |  |
| C=C(N=C=O)C(O)Br | 73.5 ± 0.6 | -28.8 ± 0.6 |  |
| C=C1N[C@@]2(O)O[C@@]12Br | 76.0 ± 0.6 | +26.6 ± 0.6 |  |

Reactions of CC(C)(C)C#N.CN

| product | barrier (kcal/mol) | reaction energy (kcal/mol) | kind |
|---|---|---|---|
| CNC(=N)C(C)(C)C | 53.1 ± 0.6 | -11.6 ± 0.6 | addition |
| CNN[C]C(C)(C)C | 90.7 ± 0.6 | +61.0 ± 0.6 | addition |
| CC(C)(C)C(=N)CN | 95.8 ± 0.6 | -6.5 ± 0.6 | addition |

Reactions of BC.CC(=O)C#N

| product | barrier (kcal/mol) | reaction energy (kcal/mol) | kind |
|---|---|---|---|
| CB/N=C/C(C)=O | 6.9 ± 0.5 | -45.6 ± 0.5 | addition |
| CBC(=N)C(C)=O | 19.9 ± 0.5 | -21.3 ± 0.5 | addition |

Reactions of C=CC1=NOC(C)(O)C1

| product | barrier (kcal/mol) | reaction energy (kcal/mol) | kind |
|---|---|---|---|
| C=C/C(CC(C)=O)=N/O | 46.2 ± 0.6 | +5.9 ± 0.6 |  |
| C=CC(CC(C)=O)N=O | 56.2 ± 0.6 | +26.9 ± 0.6 |  |
| C=Cc1cc(C)on1.O | 59.2 ± 0.7 | +0.3 ± 0.6 | loss of water |
| C=C/C(CC(=C)O)=N/O | 65.8 ± 0.6 | +19.1 ± 0.6 |  |
| C=CC(=C)NOC(C)=O | 69.8 ± 0.7 | +10.1 ± 0.6 |  |
| C=CC1=NOC(=C)C1.O | 70.1 ± 0.7 | +20.1 ± 0.6 | loss of water |
| C=C=C1CC(C)(O)ON1 | 82.6 ± 0.6 | +31.4 ± 0.7 | [1,3] hydrogen shift |

Reactions of CC(O)=C=C(O)CCl

| product | barrier (kcal/mol) | reaction energy (kcal/mol) | kind |
|---|---|---|---|
| C/C(O)=C\C(=O)CCl | 39.9 ± 0.6 | -27.6 ± 0.6 | [1,3] hydrogen shift |
| CC(=O)C#CCCl.O | 39.9 ± 0.6 | +8.1 ± 0.6 | loss of water |
| C/C(O)=C/C(=O)CCl | 41.0 ± 0.6 | -37.5 ± 0.6 | [1,3] hydrogen shift |
| CC(=O)/C=C(/O)CCl | 42.5 ± 0.6 | -29.0 ± 0.6 | [1,3] hydrogen shift |
| CC#CC(=O)CCl.O | 43.5 ± 0.6 | +7.2 ± 0.6 | loss of water |
| C=C(O)/C(Cl)=C(\C)O | 43.9 ± 0.6 | -17.4 ± 0.6 | [1,3] shift of a group |
| C.O=C=C=C(O)CCl | 90.0 ± 0.6 | +6.7 ± 0.6 | loss of methane |

Reactions of N#CCCO.P

| product | barrier (kcal/mol) | reaction energy (kcal/mol) | kind |
|---|---|---|---|
| N=C(P)CCO | 53.4 ± 0.4 | -6.7 ± 0.4 | addition |
| N=C=CCO.P | 74.6 ± 0.4 | +26.9 ± 0.4 | hydrogen shift, carried by another molecule |

Reactions of C=C(C)C#N.CBC

| product | barrier (kcal/mol) | reaction energy (kcal/mol) | kind |
|---|---|---|---|
| CB(C)C(C)(C)C#N | 6.1 ± 0.6 | -33.0 ± 0.6 | addition |
| C=C(C)/C=N\B(C)C | 10.4 ± 0.6 | -36.0 ± 0.6 | addition |
| C=C(C)/C(C)=N\BC | 27.0 ± 0.6 | -30.3 ± 0.6 |  |
| C=C(C#N)CB(C)C.[H][H] | 29.6 ± 0.6 | +3.3 ± 0.6 |  |
| CB(C)N=C=C(C)C | 32.0 ± 0.6 | -32.9 ± 0.6 | addition |
| C[BH-]1C[N+]1=C=C(C)C | 55.4 ± 2.1 | +14.9 ± 0.6 |  |
| CBCCC(C)=C=N | 73.9 ± 2.1 | +6.2 ± 0.6 | addition |

Reactions of CN(C)C#N.CP(C)C

| product | barrier (kcal/mol) | reaction energy (kcal/mol) | kind |
|---|---|---|---|
| CN(C)C(=N)CP(C)C | 76.2 ± 0.7 | -17.6 ± 0.6 | addition |
| CNC.[C-]#[N+]CP(C)C | 82.4 ± 0.6 | +18.7 ± 0.6 |  |
| C/C(=N\P(C)C)N(C)C | 85.1 ± 0.7 | -21.9 ± 0.6 |  |

Reactions of N#COC(F)(F)F.c1c[nH]cn1

| product | barrier (kcal/mol) | reaction energy (kcal/mol) | kind |
|---|---|---|---|
| FC(F)(F)OC1=N[C@@H]2N=C[C@H]1N2 | 25.4 ± 0.8 | +4.6 ± 0.8 | [4+2] cycloaddition |
| N=C(OC(F)(F)F)C1C=NC=N1 | 43.5 ± 0.9 | -13.8 ± 0.8 | addition |
| N=C(OC(F)(F)F)n1ccnc1 | 48.4 ± 0.8 | -27.3 ± 0.8 | addition |
| O=C=N[C@@H]1NC=N[C@@H]1C(F)(F)F | 65.9 ± 2.2 | -31.6 ± 0.8 |  |

Reactions of CC1N=C(N)N1S

| product | barrier (kcal/mol) | reaction energy (kcal/mol) | kind |
|---|---|---|---|
| C/C=N/C(N)=N/S | 18.8 ± 0.5 | -12.0 ± 0.5 | ring opening |
| C[C@@H]1N[C@@]2(N)SN12 | 51.3 ± 0.5 | +15.9 ± 0.5 |  |
| C/C=N/S.N#CN | 61.1 ± 0.5 | +8.2 ± 0.5 | retro-[2+2] cycloaddition |
| C/C=N\S.N#CN | 63.0 ± 0.5 | +8.6 ± 0.5 | retro-[2+2] cycloaddition |

Reactions of Brc1ncon1.CC(=O)CC#N

| product | barrier (kcal/mol) | reaction energy (kcal/mol) | kind |
|---|---|---|---|
| C/C(=C\C#N)OC1(Br)N=CON1 | 40.5 ± 0.8 | +12.3 ± 0.8 | addition |
| C=C(CC#N)OC1(Br)N=CON1 | 46.5 ± 0.8 | +19.2 ± 0.8 | addition |